Ring closure (ring of 4), calculated barrier and reaction energy (gas phase, electronic energies; closed-shell steps only)

(barrier, reaction energy; kJ/mol)
C/C=N/C=N>>CC1N=CN1  147 ± 1  +53 ± 1
C/C=N/C(F)=C\C>>C[C@H]1C(F)=N[C@H]1C  174 ± 2  +14 ± 2
C=C=C(C=S)OC>>C=C1SC=C1OC  100 ± 2  -44 ± 2
C=C(F)/N=C(\C)CC>>CCC1(C)CC(F)=N1  159 ± 2  -1 ± 2
C=CC(=C)C(C)=C=O>>CC(=C=O)C1=CCC1  179 ± 2  +28 ± 1
C/C=C(C)\C(=C\C(C)C)NS>>CC1=C(NS)[C@H](C(C)C)[C@@H]1C  174 ± 3  +19 ± 3
N=NC(=C=C=O)N=O>>N=NC1=NOC1=C=O  145 ± 9  -45 ± 9
C/C=N/C1=CN(O)C1>>C[C@H]1N=C2CN(O)[C@@H]21  211 ± 3  +136 ± 2
C=CC(=C)C(C)=C=O>>C=CC1=C(C)C(=O)C1  111 ± 1  -23 ± 1
CC(=O)C1=C(F)CN1>>CC1=C2NCC2(F)O1  292 ± 2  +192 ± 2
FC(F)=N/N=C1\OC2CN12>>FC1(F)N=N[C@]12O[C@H]1CN12  260 ± 3  +63 ± 3
O=C=C1OCCC1=O>>O=C1OC2=C1OCC2  154 ± 1  +147 ± 1